Calculated relative energies of isomers, kJ/mol (electronic energies, gas phase; best shapes found; ±3 kJ/mol)

| isomer | energy |
|---|---|
| CCC(OC)N(C)CCl | 0 |
| COC(CCCl)N(C)C | 30 |
| [CH2-][NH+](CCl)C(CC)OC | 292 |